Computed reactions, easiest found (electronic energies, gas phase; products apart; ±0.6 kcal/mol)

product, barrier, reaction energy (kcal/mol)

# CS[C@H]1CC(=O)[C@H]1N
CS[C@H]1C[C@]1(O)C=N	40.3	11.8
C=C=O.CS/C=C\N	41.8	19.6  (retro-[2+2] cycloaddition)
CSC1CC(O)=C1N	73.0	10.8
CS[C@H]1C=C(O)[C@H]1N	81.4	13.2  ([1,3] hydrogen shift)